Lowest calculated barriers found (electronic energies, gas phase; products apart, ions in contact; machine-learned potential)

reaction, barrier, reaction energy (kcal/mol)
CC(=O)C/C(N)=C(\C)S >> CC(=O)CC(=N)C(C)S  36.6 ± 0.6  0.3 ± 0.6
CC(=O)C/C(N)=C(\C)S >> C[C@@]1(O)CC(=[NH2+])[C@]1(C)[S-]  42.1 ± 0.6  28.7 ± 0.6
CC(=O)C/C(N)=C(\C)S >> C[C@@]1(O)CC(=N)[C@]1(C)S  48.6 ± 0.6  13.8 ± 0.6
CC(=O)C/C(N)=C(\C)S >> C=C(C)O.CC(S)=C=N  59.8 ± 0.6  43.9 ± 0.6
CC(C)(Cl)OC(N)(N)O >> CC(C)=O.NC(=[NH2+])O.[Cl-]  7.6 ± 0.6  -22.7 ± 0.6
CC(C)(Cl)OC(N)(N)O >> CC(C)(Cl)OC(=N)N.O  44.3 ± 0.6  5.9 ± 0.6
CC(C)(Cl)OC(N)(N)O >> CC(C)(Cl)OC(=N)O.N  52.6 ± 0.6  7.6 ± 0.6
CC(C)(Cl)OC(N)(N)O >> CC(CCl)OC(N)(N)O  62.4 ± 0.7  0.7 ± 0.6
CC(C)(Cl)OC(N)(N)O >> C=C(C)Cl.NC(N)(O)O  68.0 ± 0.7  16.0 ± 0.6
CC(C)(Cl)OC(N)(N)O >> CC(C)(O)Cl.NC(N)=O  79.4 ± 0.6  -13.7 ± 0.6
O=NC1(O)CCS1 >> O=NC(=[OH+])CC[S-]  33.2 ± 2.1  28.2 ± 2.1
O=NC1(O)CCS1 >> N=O.O=C1CCS1  40.5 ± 0.5  10.4 ± 0.5
O=NC1(O)CCS1 >> O/N=C(/O)CC=S  47.4 ± 0.5  -13.1 ± 0.5
O=NC1(O)CCS1 >> C=CS/C(O)=N\O  53.3 ± 2.1  -5.8 ± 0.5
O=NC1(O)CCS1 >> C=C.O=NC(O)=S  59.5 ± 2.1  24.7 ± 0.5
O=NC1(O)CCS1 >> CCSC(=O)N=O  86.5 ± 0.5  -6.2 ± 2.1